Isomers by computed energy, eV (gas phase, no zero-point energy; best shapes found)

CC(C)C(N[N+](=O)[O-])C(=O)O < CC(C)C(/N=[N+](\[O-])O)C(=O)O < CC(C)C(O[N+](=N)[O-])C(=O)O
0.00, 0.40 ± 0.03, 0.64 ± 0.03

C=C(C)C(=C=S)NC=O < S=C1CC2=C1NCOC2 < C=C1COCNC1=C=S < CC12COCN1C2=C=S < C=C1COCN=C1[C]S < CC1=C(C#[S+])[N-]COC1
0.00, 0.74 ± 0.03, 0.95 ± 0.03, 1.58 ± 0.03, 2.21 ± 0.03, 2.44 ± 0.09

N/C(CO)=N\O < N=C(CO)NO < N/C(CO)=[NH+]\[O-] < N/C(=C\O)NO < NC1(NO)CO1
0.00, 0.49 ± 0.02, 0.56 ± 0.02, 0.77 ± 0.02, 1.23 ± 0.02

C[C@H]1COCC[C@H]1O < CCOCC(C)C=O < CCCOCCC=O < C=C(C)C(O)CCO < C=C[C@@H](O)[C@@H](C)CO
0.00, 0.45 ± 0.01, 0.53 ± 0.01, 0.55 ± 0.01, 0.65 ± 0.01

C=NN(C)CC(=S)C=O < C=NCC(=S)C1NCO1 < CN1C=C(S)C2OCN21 < CN1CC(=S)C2OCN21 < CN1CC(S)=C2OCN21 < C[NH+]1CC(=S)C2O[CH-]N21
0.00, 0.10 ± 0.03, 0.22 ± 0.03, 0.43 ± 0.03, 1.00 ± 0.03, 3.25 ± 0.03

NC(=S)/C(F)=C/Br < N/C(=C\Br)C(F)=S < N/C(=C/Br)C(F)=S < N[C@]12S[C@]1(F)[C@@H]2Br
0.00, 0.12 ± 0.02, 0.49 ± 0.02, 2.08 ± 0.02